Calculated reaction energies (gas phase, no zero-point energy; products apart; closed-shell steps only; from a machine-learned potential, ±0.6 kcal/mol)

CC(=O)C1CN1P(C)C

| product | reaction energy (kcal/mol) |
|---|---|
| C=PC.CC(=O)C1CN1 | 33 |
| C=C(O)C1CN1P(C)C | 8 |
| C/C(O)=C1/CN1P(C)C | 22 |

CC(=O)NC1CN1Br

| product | reaction energy (kcal/mol) |
|---|---|
| C=NC(Br)NC(C)=O | -31 |
| CC(=O)/N=C/CNBr | -4 |
| CC(=N)OC/C=N\Br | 0 |
| CC(=O)N(Br)CC=N | -9 |
| CC(=O)/N=C\CNBr | -3 |
| C=C(O)NC1CN1Br | 26 |

CC(C)C1CN1[N+](=O)[O-]

| product | reaction energy (kcal/mol) |
|---|---|
| CC(C)=CC/N=[N+](/[O-])O | -3 |
| CC(C)C1CN=[N+]([O-])O1 | -18 |
| CC(C)C1CO[N+]([O-])=N1 | -17 |
| CC(C)C1CN1ON=O | 18 |
| CC(C)/C=N/CON=O | -25 |
| CC(C)C1C=N1.O=NO | 13 |
| CC(C)/C=N\CON=O | -20 |